Lowest calculated barriers found (electronic energies, gas phase; reactants and products apart; machine-learned potential)

reaction, reaction energy, barrier (kJ/mol)
C=C(OC)/C(C#CN)=C(/C)Br>>COC1(C)C(=C=N)/C1=C(\C)Br,59 ± 3,185 ± 3
C=C(OC)/C(C#CN)=C(/C)Br>>C=C=C(C#CN)C(=C)Br.CO,140 ± 3,361 ± 3
C/C=C(/C)C(=S)[SiH2]F>>C=C/C(C)=C(\S)[SiH2]F,-4 ± 2,109 ± 2
C/C=C(/C)C(=S)[SiH2]F>>C/C=C(C)\C(S)=[SiH]/F,95 ± 2,221 ± 2
C/C=C(/C)C(=S)[SiH2]F>>C/C=C(/C)[C@@H]1S[Si@H]1F,-70 ± 2,231 ± 2
C/C=C(/C)C(=S)[SiH2]F>>CC1=C([SiH2]F)SCC1,-78 ± 2,233 ± 2
C/C=C(/C)C(=S)[SiH2]F>>C=CC(C)=C=S.F[SiH3],137 ± 2,266 ± 2
C1CC2NN=C12.NP/N=C/F>>NP(/N=C/F)[C@@]12CC[C@@H]1NN2,-174 ± 3,71 ± 3
N/C=C(\O)N1CC1>>N/C=C(\[O-])[NH+]1CC1,94 ± 2,165 ± 2
N/C=C(\O)N1CC1>>[NH3+]/C=C(\[O-])N1CC1,64 ± 2,281 ± 9
N/C=C(\O)N1CC1>>NCC(=O)N1CC1,-68 ± 2,281 ± 2
COC1(N)CCS1>>COC(=N)CCS,-42 ± 2,98 ± 2
COC1(N)CCS1>>CO.N=C1CCS1,51 ± 2,229 ± 2
COC1(N)CCS1>>C=C.COC(N)=S,19 ± 2,239 ± 2
COC1(N)CCS1>>CO.NC1=CCS1,94 ± 2,259 ± 2
O=C/C=C1\CNC1Cl>>O=CC(Cl)C1=CNC1,35 ± 2,154 ± 3
O=C/C=C1\CNC1Cl>>O/C=C\[C@@]12CN1[C@H]2Cl,81 ± 2,178 ± 3
O=C/C=C1\CNC1Cl>>Cl[C@@H]1N[C@H]2OC=C[C@@H]12,-31 ± 2,230 ± 2
O=C/C=C1\CNC1Cl>>OC=C=C1CNC1Cl,97 ± 2,305 ± 2